Lowest calculated barriers found (gas phase, electronic energies; reactants and products apart; closed-shell steps only; machine-learned potential)

reaction, barrier, reaction energy (kcal/mol)
COC(C)(N)C(=O)F>>COC(C)(N)F.[C-]#[O+],55.2 ± 0.6,4.7 ± 0.6
COC(C)(N)C(=O)F>>CC(=N)C(=O)F.CO,56.4 ± 0.6,15.2 ± 0.6
COC(C)(N)C(=O)F>>C/C(N)=C(/O)F.C=O,60.5 ± 0.6,32.8 ± 0.6
C=NOC(O)CC>>C=NO.CCC=O,51.1 ± 0.5,14.6 ± 0.5
C=NOC(O)CC>>CCC=O.CN=O,53.5 ± 0.6,27.5 ± 0.5
C=NOC(O)CC>>C/C=C\O.CN=O,62.8 ± 0.5,36.0 ± 0.5
C=NOC(O)CC>>C/C=C/O.CN=O,65.0 ± 0.5,36.2 ± 0.5
C=NOC(O)CC>>C=NO/C=C/C.O,74.0 ± 0.5,21.1 ± 0.5
CC(=N)C(=S)S.CP/C=C/CO>>CPC(CCO)SC(=S)C(C)=N,23.4 ± 0.9,-23.2 ± 0.8
CC(=N)C(=S)S.CP/C=C/CO>>CP(/C=C/CO)C(C)(N)C(=S)S,64.8 ± 0.8,-19.2 ± 0.8
C=CC(=O)PF.CC1=NC/1=N\CF>>CC1=NC/1=[N+](\CF)C/C=C(\[O-])PF,6.3 ± 0.9,-0.4 ± 0.9
C=CC(=O)PF.CC1=NC/1=N\CF>>CC1=NC1(CCC(=O)PF)/N=C/F,30.3 ± 1.0,-38.2 ± 0.9
C=CC(=O)PF.CC1=NC/1=N\CF>>CC1=NC/1=N\C(F)C/C=C(\O)PF,51.7 ± 0.9,-22.5 ± 0.9
C/C=C(\O)C(CO)=C(O)O>>CC/C(O)=C(/CO)C(=O)O,17.7 ± 0.4,-22.9 ± 0.4
C/C=C(\O)C(CO)=C(O)O>>C/C=C(\O)C(=C=O)CO.O,47.1 ± 0.4,17.1 ± 0.4
C=C[C@@]1(N)O[C@@H]1N>>C=CC(=N)C(N)O,25.5 ± 0.5,-14.6 ± 0.5
C=C[C@@]1(N)O[C@@H]1N>>C=CC(N)(O)C=N,31.2 ± 0.5,-12.4 ± 0.5
C=C[C@@]1(N)O[C@@H]1N>>C=C=C(N)C(N)O,37.3 ± 0.5,3.0 ± 0.5
C=C[C@@]1(N)O[C@@H]1N>>C/C=C(/N)C(N)=O,48.1 ± 0.6,-38.1 ± 0.5
C=C[C@@]1(N)O[C@@H]1N>>C/C=C(\N)OC=N,59.4 ± 0.5,-14.0 ± 0.5
N/C(=N/F)C(C=O)CO>>C=O.N/C(=C/C=O)NF,49.1 ± 0.6,26.1 ± 0.6
N/C(=N/F)C(C=O)CO>>N=C(NF)C(C=O)CO,52.3 ± 0.6,11.9 ± 0.6
N/C(=N/F)C(C=O)CO>>N/C(=N/F)[C@@H]1CO[C@H]1O,57.1 ± 0.7,14.9 ± 0.6
N/C(=N/F)C(C=O)CO>>N=C(N)C(CO)C(=O)F,59.2 ± 2.1,-57.3 ± 0.7
N/C(=N/F)C(C=O)CO>>N=C=NF.O/C=C/CO,60.7 ± 0.6,62.7 ± 0.6
N/C(=N/F)C(C=O)CO>>N[C@@]1(NF)OC[C@@H]1C=O,63.7 ± 0.6,22.2 ± 0.6
C#CSCOC(C)CC>>CCC(C)OCC=C=S,49.4 ± 0.6,-15.4 ± 0.6
C#CSCOC(C)CC>>C[C@@H]1C[C]SCO[C@H]1C,63.7 ± 0.6,13.7 ± 0.6
C#CSCOC(C)CC>>C#CSCO.C=CCC,67.9 ± 0.6,18.3 ± 0.6
C#CSCOC(C)CC>>C=C1SCOC1(C)CC,72.0 ± 2.1,-38.0 ± 0.6
NSC(=S)COC1CNN1>>NSC1([S-])COC2CN[NH+]21,7.2 ± 0.7,2.2 ± 0.7
NSC(=S)COC1CNN1>>C=N.N=COCC(=S)SN,46.5 ± 2.1,-18.7 ± 0.7
CC(=O)SC(C)Br>>CC(=O)Br.CC=S,45.4 ± 0.5,22.6 ± 0.5
CC(=O)SC(C)Br>>Br.C=CSC(C)=O,47.4 ± 0.5,20.4 ± 0.5
CC(=O)SC(C)Br>>C=CBr.CC(O)=S,57.4 ± 0.5,28.9 ± 0.5
CC(=O)SC(C)Br>>CC(=S)OC(C)Br,61.5 ± 0.5,9.9 ± 0.5
CC(=O)SC(C)Br>>C=C(O)SC(C)Br,70.5 ± 0.5,19.1 ± 0.5
CC(=O)SC(C)Br>>C=CBr.CC(=O)S,73.5 ± 0.5,27.0 ± 0.5
CNC(C)(CCF)NSC>>C[NH2+]C(C)(CCF)[N-]SC,52.9 ± 0.7,45.1 ± 0.7
CNC(C)(CCF)NSC>>C/N=C(\C)CCF.CSN,60.8 ± 0.7,14.2 ± 0.7
CNC(C)(CCF)NSC>>C.C/N=C(/CCF)NSC,88.1 ± 0.7,11.4 ± 0.7
C=C1SC1(C)N.O=C(S)C(O)F>>C[C@@]1(N)S[C@@H]1COC(=S)[C@H](O)F,32.8 ± 0.8,-19.1 ± 0.8